Computed reactions and their energies (electronic energies, gas phase; reactants and products apart; closed-shell steps only)

Start: O/C(=C\c1ccc(Cl)cc1)CC(F)F

| product | reaction energy (kcal/mol) | kind |
|---|---|---|
| O=C(/C=C1/C=CC(Cl)=CC1)CC(F)F | 19.8 ± 1.0 | [1,5] hydrogen shift |
| O=C(CC(F)F)[C@H]1C2=CC=C(Cl)C[C@H]21 | 56.1 ± 1.0 |  |
| CC(F)F.O=C=Cc1ccc(Cl)cc1 | 17.3 ± 1.0 |  |


Start: C=C(O)CC1CC1

| product | reaction energy (kcal/mol) | kind |
|---|---|---|
| CC(=O)CC1CC1 | -10.9 ± 0.3 | [1,3] hydrogen shift |
| C=CCCC(=C)O | -5.6 ± 0.3 |  |
| C=C(C)CC(=C)O | -9.2 ± 0.3 |  |
| C1=CC1.C=C(C)O | 50.0 ± 0.3 |  |
| O=C1CCCCC1 | -36.8 ± 0.3 |  |
| C#CCC1CC1.O | 30.3 ± 0.3 | loss of water |
| C=C=CC1CC1.O | 29.1 ± 0.3 | loss of water |
| C=C=O.CC1CC1 | 16.6 ± 0.3 | loss of ketene |


Start: CN1[C@]2(C)CC[C@@]1(C)C2

| product | reaction energy (kcal/mol) | kind |
|---|---|---|
| C=C(C)CC/C(C)=N/C | -0.3 ± 0.7 |  |
| C=N[C@]1(C)CC[C@@H](C)C1 | -10.5 ± 0.6 |  |
| C=C1CCC(C)(NC)C1 | -6.5 ± 0.6 |  |


Start: COC(O)N=S.O=CSC1CC1

| product | reaction energy (kcal/mol) | kind |
|---|---|---|
| COC(N=S)OC=O.SC1CC1 | 0.1 ± 2.2 |  |


Start: C=C(O)CCO

| product | reaction energy (kcal/mol) | kind |
|---|---|---|
| C=C(C)O.C=O | 19.3 ± 0.2 | loss of formaldehyde |
| CC(=O)CCO | -12.3 ± 0.2 | [1,3] hydrogen shift |
| CC1(O)CCO1 | 2.7 ± 0.2 |  |
| C=CC(=C)O.O | 11.0 ± 0.2 | loss of water |
| C#CCCO.O | 30.8 ± 0.2 | loss of water |
| C=C=CCO.O | 31.4 ± 0.2 | loss of water |
| OC1CCOC1 | -1.8 ± 0.2 |  |
| C=C(O)CC=O.[H][H] | 26.2 ± 0.2 | loss of hydrogen |
| C=C=O.CCO | 17.9 ± 0.3 | loss of ethanol |


Start: CC(N)=C=C/C(C)=C/ON

| product | reaction energy (kcal/mol) | kind |
|---|---|---|
| C=C(N)/C=C\C(C)=C\ON | -10.1 ± 0.7 | [1,3] hydrogen shift |
| C=C([NH3+])/[C-]=C/C(C)=C/ON | 59.0 ± 0.7 | [1,3] hydrogen shift |


Start: FS[C@H]1C[C@]1(S)Cl

| product | reaction energy (kcal/mol) | kind |
|---|---|---|
| FC(S)(Cl)CC=S | -20.4 ± 0.5 |  |
| Cl.FSC1CC1=S | 23.1 ± 0.5 | loss of hydrogen chloride |
| FCC(S)(Cl)C=S | -17.9 ± 0.5 |  |
| F.S=C1CC1(S)Cl | 8.3 ± 0.5 | loss of hydrogen fluoride |


Start: C=C(OOC)[SiH2]CC

| product | reaction energy (kcal/mol) | kind |
|---|---|---|
| C=O.CC[SiH2]C(C)=O | -50.5 ± 0.6 | loss of formaldehyde |
| CC[SiH2]C(=O)COC | -57.2 ± 0.6 | [1,3] shift of a group |
| C=C=O.CC[SiH2]OC | -71.6 ± 0.6 | loss of ketene |